Isomers, calculated energies in kcal/mol (gas phase, electronic energies; best shapes found; from a machine-learned potential)

| isomer | energy |
|---|---|
| CCC(=O)CC(C)NC | 0.0 |
| C=N[C@H](C)C[C@H](O)CC | 9.9 ± 0.6 |
| CC[C@@H]1C[C@@H](C)N(C)O1 | 32.8 ± 0.6 |
| CC[C-]1CC(C)[NH+](C)O1 | 104.6 ± 0.7 |

| isomer | energy |
|---|---|
| CCCN1CCC=C1N | 0.0 |
| CCCNCCC=C=N | 24.0 ± 0.6 |
| C=C=C(N)CNCCC | 30.0 ± 0.6 |
| CCCNCCC#CN | 33.9 ± 0.6 |
| CCCNC/C=C\[C]N | 48.9 ± 0.6 |

| isomer | energy |
|---|---|
| C=CC(=C)C1(N)CCC=N1 | 0.0 |
| NC1=NCC2CC=C1CC2 | 7.1 ± 0.7 |
| C=C/C=N/C(N)=C(\C)C=C | 9.8 ± 0.7 |
| C=CC/N=C(/N)C(=C)C=C | 12.2 ± 0.7 |

| isomer | energy |
|---|---|
| CC1(C(=O)F)CC1 | 0.0 |
| CC1=C(F)OCC1 | 13.8 ± 0.5 |
| CC1C[CH-][O+]=C1F | 61.8 ± 2.1 |

| isomer | energy |
|---|---|
| CC#C/C(=C\N)CBr | 0.0 |
| CC=C=C(C=N)CBr | 3.7 ± 0.6 |
| C=C(C#CC)C(N)Br | 4.0 ± 0.6 |
| C=C=C=C(CN)CBr | 20.1 ± 0.6 |

| isomer | energy |
|---|---|
| CCC1CN=C(N)O1 | 0.0 |
| C=CCNC(=N)OC | 25.2 ± 0.6 |
| C=CC/N=C(/N)OC | 30.9 ± 0.6 |

| isomer | energy |
|---|---|
| CC1=C(C)[C@@H]2OCC[C@@H]2C1 | 0.0 |
| CC1=C(C)CC(CC=O)C1 | 1.8 ± 0.4 |
| CC1=C[C@@H]2CCO[C@@]1(C)C2 | 4.6 ± 0.4 |
| C=C1CC(CCO)C=C1C | 10.9 ± 0.4 |
| C=C1OCCC(C)C=C1C | 18.6 ± 0.4 |
| C=C1CC(/C=C/C)CCO1 | 18.8 ± 0.4 |
| C=CO[C@@]1(C)CC=C[C@@H]1C | 22.5 ± 0.4 |
| C[C@@]12OCC[C@H]3C[C@]1(C)[C@H]32 | 32.0 ± 0.4 |

| isomer | energy |
|---|---|
| CC(N)C1=C(Cl)CCC1 | 0.0 |
| C=C[C@@H](C(=C)Cl)[C@H](C)N | 20.3 ± 0.6 |
| C[C@H](N)[C@H]1[C@H]2CC[C@@]12Cl | 38.0 ± 0.6 |

| isomer | energy |
|---|---|
| C[C@@H]1NC=C[C@H]1F | 0.0 |
| C=CC(F)CC=N | 13.1 ± 0.5 |
| C=CC(F)/C=C\N | 14.4 ± 0.5 |
| C[C@H]1[C@H](F)[C@@H]1C=N | 20.1 ± 0.5 |

| isomer | energy |
|---|---|
| C=C1C=C(C=O)CC1 | 0.0 |
| C#CCCC(=C)C=O | 34.4 ± 0.3 |
| C=C1CC=C=CC1O | 55.3 ± 0.3 |
| C#CC/C=C1\CC1O | 68.9 ± 0.3 |